Computed reactions, easiest found (gas phase, electronic energies; products apart; closed-shell steps only; ±0.7 kcal/mol)

From CCN(C)C[C@](C)(O)[C@@H](C)F

| product | reaction energy (kcal/mol) | barrier (kcal/mol) | kind |
|---|---|---|---|
| C=CC(C)(O)CN(C)CC.F | +18.4 | 59.5 | loss of hydrogen fluoride |
| C=C.CNC[C@](C)(O)[C@@H](C)F | +20.8 | 71.4 | loss of ethylene |

* * *

From CNS/C=C(\C=N)CF

| product | reaction energy (kcal/mol) | barrier (kcal/mol) | kind |
|---|---|---|---|
| C=N.N=CC(C=S)CF | +17.9 | 43.3 |  |
| C/N=[SH]/C=C(\C=N)CF | +47.8 | 79.5 | [1,2] hydrogen shift |